Calculated relative energies of isomers, kcal/mol (electronic energies, gas phase; best shapes found; from a machine-learned potential)

| isomer | energy |
|---|---|
| CC(C)(N)/C(N)=C/CN | 0.0 |
| CC1(C)NC1(N)CCN | 13.4 ± 0.6 |
| CC(C)(N)[C@@H](N)[C@@H]1CN1 | 17.1 ± 0.6 |

| isomer | energy |
|---|---|
| C=CC(=N)CC(C)C(=S)SO | 0.0 |
| C=C/C(N)=C/C(C)C(=S)SO | 0.6 ± 0.8 |
| C=CC(=N)/C=C(/C)C(S)SO | 15.4 ± 0.8 |
| C[C@@H]1C(=N)[C@@H]1[C@@H](C)C(=S)SO | 20.8 ± 0.8 |
| C=CC(N)(/C=C\C)S[C]SO | 40.9 ± 0.8 |

| isomer | energy |
|---|---|
| ClC=C=C/C=C\Br | 0.0 |
| ClC#C/C=C\CBr | 4.2 ± 0.5 |
| C=C(C#CCl)CBr | 5.4 ± 0.5 |
| ClC#C[C@@H]1C[C@@H]1Br | 16.1 ± 0.5 |
| Cl/C(Br)=C1\[C@H]2C[C@@H]12 | 23.0 ± 0.5 |
| ClC1=C=CC(Br)C1 | 28.7 ± 2.1 |
| ClC1=C=CCC1Br | 30.2 ± 0.5 |

| isomer | energy |
|---|---|
| C[C@H]1[C@H](C)[C@H]2CC[C@@H]1S2 | 0.0 |
| CC1=CCC[C@@H](S)[C@H]1C | 9.4 ± 0.6 |
| CC/C(C)=C\CCC=S | 30.8 ± 0.6 |
| C=C[C@H](C)[C@H](C)C(=C)S | 33.3 ± 0.6 |

| isomer | energy |
|---|---|
| C[C@@]1(N)NCCN[C@@H]1N | 0.0 |
| CN[C@@H]1NCN[C@@]1(C)N | 8.5 ± 0.6 |
| C=N[C@@](C)(N)[C@@H](N)NC | 18.7 ± 0.6 |

| isomer | energy |
|---|---|
| C=C1NC(=O)C(C#N)=C1C | 0.0 |
| CC1=C(C#N)C(=O)CC1=N | 9.0 ± 0.7 |
| C=C1NC(C)=C(C#N)C1=O | 10.3 ± 0.7 |
| C=C/N=C(/C)C(=C=O)C#N | 43.5 ± 0.7 |
| C=C1NC1(C)C(=C=O)C#N | 65.9 ± 0.7 |

| isomer | energy |
|---|---|
| CN1CCCC(C)(C)C1 | 0.0 |
| C=NCC(C)(C)CCC | 13.4 ± 0.6 |
| C=CCC(C)(C)CNC | 20.0 ± 0.6 |

| isomer | energy |
|---|---|
| CC(=N)N(C)C1=CB1 | 0.0 |
| C=C(N)N(C)C1=CB1 | 10.4 ± 0.6 |
| BC#CN(C)C(=C)N | 24.1 ± 0.6 |
| C=C([NH-])[NH+](C)C1=CB1 | 65.3 ± 0.6 |

| isomer | energy |
|---|---|
| C[SiH2]/C(=C/S)COC(C)Cl | 0.0 |
| C[SiH2][C@@H](C=S)CO[C@H](C)Cl | 0.1 ± 0.7 |
| C[SiH2][C@@H](C=S)CO[C@@H](C)Cl | 0.3 ± 0.7 |

| isomer | energy |
|---|---|
| C=C/C=C(/O)CC(N)=O | 0.0 |
| N=C1CC(O)=CC1CO | 11.1 ± 0.6 |
| N=C1CC(O)=CCCO1 | 12.5 ± 0.6 |
| N[C@@]12CC(=O)C[C@@H]1CO2 | 13.4 ± 0.6 |
| N[C@@]12CC(O)=C[C@@H]1CO2 | 21.5 ± 0.6 |